Loss of methanethiol, calculated (electronic energies, gas phase; products apart; closed-shell steps only; from a machine-learned potential)

(barrier, reaction energy; eV)
CS[C@H](N)[C@@](C)(CN)[C@H](C)N → CS.C[C@H](N)[C@@](C)(C=N)CN: 2.50 ± 0.03, 0.75 ± 0.03
CCCCC(=N)SC → CCCCC#N.CS: 2.68 ± 0.03, 0.40 ± 0.02
CCC(COC)SC → CC/C=C/OC.CS: 3.17 ± 0.09, 0.85 ± 0.02
CCC(COC)SC → C/C=C\COC.CS: 3.33 ± 0.03, 1.07 ± 0.02
CC(Cl)CC(=N)CS → CC(Cl)CC#N.CS: 4.36 ± 0.02, 0.36 ± 0.02